Calculated reaction energies (gas phase, electronic energies; products apart; closed-shell steps only; ±0.7 kcal/mol)

reactant: C#C[C@](N)(ON)[C@H](P)C=N
product: NOC(N)=C=CN/C=C\P
reaction energy: -0.6 kcal/mol

reactant: C#C[C@](N)(ON)[C@H](P)C=N
product: C#CC(=N)ON.N/C=C\P
reaction energy: +11.1 kcal/mol

reactant: C#C[C@](N)(ON)[C@H](P)C=N
product: N=CC1PCC(ON)=C1N
reaction energy: -39.6 kcal/mol